Isomers, calculated energies in eV (gas phase, electronic energies; best shapes found; from a machine-learned potential, ±0.02 eV)

C=C1CC(C)CN=C1C  0.00
CC1=C(C)N=CC(C)C1  0.03
C=CC/N=C(/C)C(=C)C  1.20
C=C1CC(C)C=[NH+][C-]1C  1.21
C[C@@H]1CN=C2C[C@@]2(C)C1  1.60

---

CC(=N)C(C)=N  0.00
CC1=NC1(C)N  1.07
CNC(C)=C=N  1.28
CC1=C(C)NN1  1.86

---

CSC1CCOC1=O  0.00
C=CC(SC)C(=O)O  0.40
CSC1=C(O)OCC1  0.89
CSC(C=O)CC=O  0.93
CSC(=C=O)CCO  1.36

---

C=CC[C@@H]1C[C@H]1C(=C)C  0.00
C=C(C)C1=CC1CCC  0.82
CCCC1=CC1=C(C)C  1.03
CCCCC(C)=C1C=C1  1.32